Computed activation energies (gas phase, no zero-point energy; relative to separate molecules; closed-shell steps only; machine-learned potential)

product, barrier (kcal/mol)

CC1(F)N=N1.CNCC(N)=O
CNCC(=N)ON1NC1(C)F	52 ± 1

---

NC1=CC(O)(F)OCCC1
F.NC1=CC(=O)OCCC1	28 ± 1
F.NC1=CCCOC(O)=C1	35 ± 1
N/C(=C/C(=O)F)CCCO	44 ± 1
N=C1CCCOC(O)(F)C1	63 ± 1
C=C(N)CCCOC(=O)F	63 ± 1
NC(/C=C(/O)F)CCC=O	65 ± 1
C=CC/C(N)=C\C(O)(O)F	74 ± 1

---

FC1CNOCO1
NCC(F)OC=O	57 ± 2
C1=COCON1.F	64 ± 1
O=CCNOCF	65 ± 1
[O-][NH+]1COC(F)C1	65 ± 2
N=CC(F)OCO	70 ± 2
N[C@H]1OCO[C@@H]1F	78 ± 1
OCON/C=C\F	90 ± 1
OCON/C=C/F	92 ± 1

---

CB(O)C(C)=O.OC1C=C(Br)C1
CB(O)[C@](C)(O)[C@@H]1C(Br)=C[C@H]1O	31 ± 1
CB(O)OC1C=C(Br)C1.CC=O	34 ± 1
CB(O)[C@](C)(O)[C@@]1(Br)C=C(O)C1	40 ± 1
CB(O)[C@H](C)O[C@@]1(Br)C=C(O)C1	41 ± 1